Computed reactions, easiest found (gas phase, no zero-point energy; relative to separate molecules; products apart, ions in contact; closed-shell steps only)

Start: C/C=N/CC=O
* C=CN1CC1O, ΔE 23.4 ± 0.4 kcal/mol, barrier 51.6 ± 0.4 kcal/mol
* C=CO.CC#N, ΔE 5.0 ± 0.4 kcal/mol, barrier 51.7 ± 0.4 kcal/mol
* CC1N=CCO1, ΔE -6.3 ± 0.4 kcal/mol, barrier 54.5 ± 0.4 kcal/mol
* C/C=[NH+]/C=C\[O-], ΔE 12.2 ± 0.4 kcal/mol, barrier 63.2 ± 0.4 kcal/mol  ([1,2] hydrogen shift)
* C/C=N/C=C/O, ΔE 4.0 ± 0.4 kcal/mol, barrier 66.1 ± 0.4 kcal/mol  ([1,3] hydrogen shift)
* C=CNCC=O, ΔE 2.6 ± 0.4 kcal/mol, barrier 69.0 ± 0.4 kcal/mol  ([1,3] hydrogen shift)
Start: C=COC#C[SiH2]N(C)O
* C=COC#C[SiH](O)NC, ΔE -81.4 ± 0.6 kcal/mol, barrier 41.9 ± 0.7 kcal/mol
* C#C.CN(O)[SiH2]C=C=O, ΔE -0.7 ± 0.6 kcal/mol, barrier 43.9 ± 0.6 kcal/mol  (loss of acetylene)
* CN(O)[SiH2]C#CCC=O, ΔE -24.1 ± 0.7 kcal/mol, barrier 52.4 ± 0.6 kcal/mol
* C=COC#C[SiH2]N=C.O, ΔE -20.9 ± 0.6 kcal/mol, barrier 57.3 ± 0.6 kcal/mol  (loss of water)
* CC1OC1=C=[SiH]N(C)O, ΔE 19.4 ± 0.7 kcal/mol, barrier 58.9 ± 0.6 kcal/mol
Start: NN(SS)C1(N)CC1
* N[NH+](S[S-])C1(N)CC1, ΔE 14.2 ± 0.6 kcal/mol, barrier 34.4 ± 0.6 kcal/mol  ([1,3] hydrogen shift)
* NC1(N=[NH2+])CC1.[S-]S, ΔE 35.1 ± 2.1 kcal/mol, barrier 39.2 ± 2.1 kcal/mol  (dissociation)
* N=C1CC1.NNSS, ΔE 31.3 ± 0.6 kcal/mol, barrier 68.8 ± 0.6 kcal/mol
Start: CC1C(C#CCl)=C2SCN21
* C/C=C(\C#CCl)C1=NCS1, ΔE -39.7 ± 0.7 kcal/mol, barrier 13.6 ± 0.7 kcal/mol  (ring opening)
* C/C=C(/C#CCl)C1=NCS1, ΔE -37.7 ± 0.7 kcal/mol, barrier 17.4 ± 0.7 kcal/mol  (ring opening)
* C=NC(C)C(=C=S)C#CCl, ΔE -25.2 ± 0.7 kcal/mol, barrier 27.8 ± 0.7 kcal/mol
Start: N#C/N=N\S.N=CC(N)=O
* N=CC(=N)OC(=N)/N=N\S, ΔE 0.8 ± 0.7 kcal/mol, barrier 29.4 ± 0.7 kcal/mol  (addition)
Start: CC1(F)C=C1N
* C/C(F)=C\[C]N, ΔE 3.1 ± 0.4 kcal/mol, barrier 27.4 ± 0.5 kcal/mol  (ring opening)
* CC1=CC1=N.F, ΔE 16.0 ± 0.4 kcal/mol, barrier 29.9 ± 0.4 kcal/mol  (loss of hydrogen fluoride)
Start: CCC(C)(O)CC
* C/C=C(/C)CC.O, ΔE 14.1 ± 0.3 kcal/mol, barrier 68.7 ± 0.3 kcal/mol  (loss of water)
* C.CCC(=O)CC, ΔE 6.2 ± 0.3 kcal/mol, barrier 85.7 ± 0.3 kcal/mol  (loss of methane)
* CC.CCC(C)=O, ΔE 8.6 ± 0.3 kcal/mol, barrier 86.2 ± 0.3 kcal/mol  (loss of ethane)
* C.CCCC(C)=O, ΔE 6.6 ± 0.3 kcal/mol, barrier 106.3 ± 0.3 kcal/mol  (loss of methane)
* C=C(C)CC.CO, ΔE 28.9 ± 0.3 kcal/mol, barrier 113.8 ± 0.3 kcal/mol  (loss of methanol)
Start: C[C@H]1N[C@@](S)(NO)O1
* CC(O)NC(=S)NO, ΔE -32.6 ± 0.6 kcal/mol, barrier 30.4 ± 0.6 kcal/mol
* CC=O.N=C(S)NO, ΔE -1.9 ± 0.6 kcal/mol, barrier 32.4 ± 0.6 kcal/mol  (retro-[2+2] cycloaddition)
* CC1N/C(=N/O)O1.S, ΔE 7.6 ± 0.6 kcal/mol, barrier 33.5 ± 0.6 kcal/mol  (loss of hydrogen sulfide)